[3,3] sigmatropic shift, calculated barrier and reaction energy (electronic energies, gas phase; from a machine-learned potential)

barrier, reaction energy in kcal/mol
C=C(CO)C1(C)CC1=N | C=C1NCC(CO)=C1C | 37.8 ± 2.1 | -34.2 ± 0.6
S=CCCC1=CC1 | C=CSC1CC1=C | 27.0 ± 0.5 | -10.7 ± 0.5
O=C=C=C1C=CC(O)N1Cl | O=C=C1/C(=N\Cl)C1/C=C/O | 47.0 ± 0.9 | 29.4 ± 0.7
C=C(S)NC(C)(C)/C=C\S | CC(C)=CC(S)CC(=N)S | 37.8 ± 0.7 | -12.1 ± 0.7
C=C=NC(C)OC(C)=O | C=C(/N=C/C)OC(C)=O | 28.2 ± 0.6 | -5.6 ± 0.6
C=CSC(O)(C=O)C(=O)F | O=C(F)/C(O)=C\OCC=S | 32.4 ± 0.7 | 12.9 ± 0.7
C#COC(C#CCO)CF | O=C=CC(=C=CCF)CO | 17.2 ± 0.7 | -47.5 ± 0.7
C=CSC(O)(C=O)C(=O)F | O=C/C(O)=C(/F)OCC=S | 42.9 ± 0.7 | 23.7 ± 0.7
O=CSN=C=S | N#CSOC=S | 49.5 ± 0.5 | 21.5 ± 0.4
C=C=C1O[C@H](C)O[C@H]1N=C | CC1OC#CCC/N=C\O1 | 44.8 ± 0.7 | 8.9 ± 0.7